Computed barriers for different R in [R]CC#N with hydrazoic acid ([3+2] cycloaddition) (gas phase, electronic energies; relative to separate molecules; lowest routes found; from a machine-learned potential, ±0.03 eV)

R = acetoxy: CC(=O)OCC#N.[N-]=[N+]=N → CC(=O)OCc1nnn[nH]1

| R | barrier (eV) | reaction energy (eV) |
|---|---|---|
| acetoxy | 1.02 | -1.28 |
| amino | 1.17 | -1.10 |
| H | 1.23 | -0.96 |
| trimethylsilyl | 1.24 | -0.95 |
| carboxymethyl | 1.24 | -1.16 |